Loss of ammonia: 8 computed examples (gas phase, electronic energies; products apart; closed-shell steps only; from a machine-learned potential, ±0.6 kcal/mol)

(barrier, reaction energy; kcal/mol)
NNC1=NCNC1N → N.NNc1c[nH]cn1: 69.5, 0.5
C/C=C1/CCC1CN → C=C1CC/C1=C/C.N: 68.6, 13.1
CC1=C=CCCC1(N)O → CC1=C=CCCC1=O.N: 38.5, 5.0
C=C=C(CBr)C(=O)C(C)N → C=C=C(CBr)C(=O)C=C.N: 67.7, 17.1
C[C@@H]1[SiH2]N[C@](C)(N)[C@@]1(C)F → CC1=N[SiH2][C@@H](C)[C@]1(C)F.N: 54.6, 14.7
C=C(CSC)C(N)O → C=C(C=O)CSC.N: 38.0, 8.0
CC1(C)OC1C(=N)N → CC1(C)OC1C#N.N: 67.7, 14.2
C=NCOC(N)(N)CC → C=NCOC(=N)CC.N: 58.5, 7.9